Easiest reactions found, calculated (electronic energies, gas phase; products apart; closed-shell steps only; machine-learned potential)

reaction, barrier, reaction energy (kcal/mol)
OC1=NCCC1F -> O=C1NCCC1F | 42.0 ± 0.5 | -10.7 ± 0.5
OC1=NCCC1F -> F.OC1=NCC=C1 | 59.9 ± 0.5 | 6.4 ± 0.5
OC1=NCCC1F -> O=C=NCCCF | 82.5 ± 0.5 | -2.0 ± 0.5
OC1=NCCC1F -> O[C@@H]1N2CC[C@]12F | 92.6 ± 2.1 | 46.3 ± 0.5
OC1=NCCC1F -> C=N/C(O)=C(\C)F | 104.2 ± 0.5 | 22.1 ± 0.5
C=C1C(=O)/C(=C\N)C1F -> C=C1C(O)=C(C=N)C1F | 14.0 ± 0.6 | 8.1 ± 0.6
C=C1C(=O)/C(=C\N)C1F -> C=C1C(=O)[C@@H](C=N)[C@H]1F | 62.7 ± 0.6 | 9.9 ± 0.7
C[C@@H]1[C@@H](N)[C@@]2(O)C[C@@H]12 -> C/C=C/C/C(O)=C/N | 42.1 ± 0.6 | -17.9 ± 0.6
C[C@@H]1[C@@H](N)[C@@]2(O)C[C@@H]12 -> C[C@H]1CCC(=O)[C@@H]1N | 64.6 ± 0.6 | -43.1 ± 0.6
C[C@@H]1[C@@H](N)[C@@]2(O)C[C@@H]12 -> C[C@H]1[C@H](C)C(=O)[C@@H]1N | 68.8 ± 0.6 | -25.0 ± 0.6
C[C@@H]1[C@@H](N)[C@@]2(O)C[C@@H]12 -> C[C@H](CN)[C@@H]1CC1=O | 83.5 ± 0.6 | 0.7 ± 0.6
C[C@@H]1[C@@H](N)[C@@]2(O)C[C@@H]12 -> CC[C@@H]1C[C@]1(O)C=N | 87.5 ± 0.6 | -11.5 ± 0.6
C[C@H](N)[C@@H](C)O/C(N)=C/O -> CC=N.CCO/C(N)=C/O | 107.5 ± 0.7 | 20.0 ± 0.7